Computed reactions and their energies (electronic energies, gas phase; reactants and products apart; closed-shell steps only; from a machine-learned potential)

N#CON1CP1CS
* C=NP(CS)N=C=O, energy change -85.2 ± 0.6 kcal/mol
* N=C=O.SCP1C=N1, energy change -42.1 ± 0.6 kcal/mol

* * *

CO[C@](F)(N=O)N[C@@H]1NS1
* COC(F)(N=O)N/C=[NH+]\[S-], energy change -11.3 ± 0.7 kcal/mol
* COC(F)(N=O)/N=C/[NH2+][S-], energy change +11.6 ± 0.7 kcal/mol

* * *

C[C@H]1CS[C@](O)(S)[C@H]1C
* C[C@@H](CS)[C@H](C)C(O)=S, energy change +4.3 ± 0.6 kcal/mol
* C[C@H]1CSC(=S)[C@H]1C.O, energy change +1.3 ± 0.6 kcal/mol
* C[C@@H](CS)[C@H](C)C(=O)S, energy change +0.6 ± 0.6 kcal/mol

* * *

C=C/C(C)=C(/C)N
* C/C=C(/C)C(C)=N, energy change -2.2 ± 0.5 kcal/mol

* * *

CN(C)C1=CNS1.FCCN=S
* CN(C)C1=CN(SNCCF)S1, energy change -32.6 ± 2.2 kcal/mol
* CN(C)C(=S=N)C1SN1CCF, energy change -19.4 ± 2.2 kcal/mol

* * *

CNC(C)CBr.O=C(Cl)CO
* C[C@H](CBr)N(C)[C@](O)(Cl)CO, energy change -4.0 ± 0.8 kcal/mol

* * *

CC(C)(N)C(C)(N)NN
* C=C(N)C(C)(C)N.NN, energy change +17.9 ± 0.6 kcal/mol
* C=C(NN)C(C)(C)N.N, energy change +14.0 ± 0.6 kcal/mol

* * *

C/C(N)=C\C=N.FC1=CC(Cl)O1
* C[C@]1(N)C=CN[C@@]2(F)O[C@H](Cl)[C@@H]12, energy change -53.0 ± 0.8 kcal/mol
* C[C@]1(N)C=CN[C@]2(F)O[C@H](Cl)[C@@H]21, energy change -49.2 ± 0.8 kcal/mol
* CC(=N)[C@H](C=N)[C@@]1(F)C[C@H](Cl)O1, energy change -38.3 ± 0.8 kcal/mol

* * *

ONCC[C@H](S)[C@@H](Cl)CS
* Cl.ONCCC(S)/C=C\S, energy change +20.1 ± 0.7 kcal/mol
* N=CC[C@H](S)[C@@H](Cl)CS.O, energy change -24.0 ± 0.7 kcal/mol
* CCNO.S=CC(Cl)CS, energy change +24.4 ± 0.7 kcal/mol

* * *

NC(N)C#CCF
* C#CCF.N=CN, energy change +10.8 ± 0.5 kcal/mol
* NC1[C-]=C(CF)[NH2+]1, energy change +46.1 ± 0.5 kcal/mol
* N.N=CC#CCF, energy change +12.2 ± 0.5 kcal/mol
* C=C=C(F)C(N)N, energy change -1.5 ± 0.5 kcal/mol
* C=C=C=C(N)N.F, energy change +5.3 ± 0.5 kcal/mol
* NC(N)C1=C(F)C1, energy change +21.3 ± 0.5 kcal/mol
* NC(N)=C=C=CF.[H][H], energy change +34.1 ± 0.5 kcal/mol

* * *

CC#C/C(=C/C=C=O)C(O)Cl
* CC#Cc1ccc(=O)oc1.Cl, energy change -18.3 ± 0.8 kcal/mol
* CC#CC(/C=C\C(=O)O)=C/Cl, energy change -15.1 ± 0.8 kcal/mol
* CC#C[C@H]1C=CC(=O)O[C@@H]1Cl, energy change -21.4 ± 0.8 kcal/mol
* CC=C=C=CC=C=O.O=CCl, energy change +24.1 ± 0.8 kcal/mol

* * *

COBC(=O)C(C)F
* COBC(C)F.[C-]#[O+], energy change +1.0 ± 0.6 kcal/mol
* CC=C=O.COBF, energy change -23.0 ± 0.6 kcal/mol
* C=CC(=O)BOC.F, energy change +13.3 ± 0.6 kcal/mol
* COB/C(O)=C(/C)F, energy change +3.4 ± 0.6 kcal/mol
* COBC(C)C(=O)F, energy change -22.6 ± 0.6 kcal/mol
* COB=C(O)C(C)F, energy change +35.6 ± 0.6 kcal/mol